Calculated start, saddle point and product (electronic energies, gas phase; ±0.6 kcal/mol)

CC(=O)/C=C\C(F)F.[Br-] → CC(=O)CC=C(F)F.[Br-] (hydrogen shift, carried by another molecule)

15
reactant, positions in Å
C -0.121 1.125 0.991
C 0.030 0.489 -0.175
C -0.065 -0.986 -0.397
O -0.408 -1.777 0.468
C 0.308 -1.421 -1.781
C -0.427 0.514 2.313
F -1.486 1.176 2.874
F 0.624 0.716 3.167
H -0.020 2.205 1.016
H 0.265 1.074 -1.065
H 0.147 -2.488 -1.896
H 1.356 -1.173 -1.951
H -0.229 -0.834 -2.526
H -0.653 -0.541 2.286
Br 0.787 1.817 -3.452

15
transition state, 49.1 kcal/mol above the reactant
C -0.139 1.169 0.829
C 0.781 0.413 0.058
C 0.641 -0.941 -0.304
O -0.289 -1.700 0.032
C 1.695 -1.500 -1.258
C -1.219 0.837 1.578
F -1.881 1.804 2.268
F -1.520 -0.332 2.128
H -0.049 2.248 0.761
H 1.559 0.985 -0.428
H 1.956 -2.509 -0.942
H 2.595 -0.885 -1.302
H 1.265 -1.566 -2.259
H -2.137 0.878 -0.104
Br -3.147 0.999 -1.185

15
product, 3.8 kcal/mol relative to the reactant
C -0.671 0.953 1.060
C 0.322 0.366 0.119
C -0.029 -1.045 -0.321
O -0.805 -1.747 0.294
C 0.653 -1.493 -1.579
C -0.481 1.065 2.358
F -1.343 1.588 3.222
F 0.606 0.681 3.017
H -1.610 1.309 0.665
H 1.319 0.322 0.566
H 0.450 -2.544 -1.767
H 1.727 -1.314 -1.512
H 0.278 -0.863 -2.393
H 0.377 0.981 -0.786
Br -0.681 1.640 -3.072

Changing bonds at start, saddle and product (Å; atoms numbered as listed): C6–H14 1.08, 1.92, 3.26; C2–H14 2.75, 2.96, 1.10


CSC(O)(C#N)CCCl → CS.N#CC(=O)CCCl (loss of methanethiol)

17
reactant, positions in Å
C 0.573 0.189 0.401
O 0.613 1.421 -0.275
C 1.173 0.307 1.747
N 1.729 0.385 2.758
C -0.889 -0.255 0.441
S 1.643 -1.068 -0.401
C 0.918 -1.089 -2.051
C -1.874 0.819 0.860
Cl -1.733 1.247 2.585
H 1.534 1.690 -0.349
H -1.159 -0.553 -0.573
H -0.970 -1.130 1.082
H 1.682 -1.499 -2.707
H 0.690 -0.074 -2.368
H 0.033 -1.716 -2.102
H -2.888 0.459 0.713
H -1.725 1.731 0.293

17
transition state, 47.9 kcal/mol above the reactant
C 0.479 0.374 0.538
O 0.786 1.426 -0.169
C 1.125 0.241 1.857
N 1.674 0.137 2.872
C -0.941 -0.148 0.470
S 1.860 -0.886 -0.521
C 0.922 -1.052 -2.049
C -1.934 0.954 0.800
Cl -1.860 1.416 2.520
H 1.860 0.660 -0.597
H -1.138 -0.456 -0.558
H -1.074 -1.003 1.130
H 1.632 -1.190 -2.860
H 0.348 -0.145 -2.220
H 0.278 -1.924 -1.983
H -2.948 0.619 0.607
H -1.718 1.844 0.219

17
product, 7.7 kcal/mol relative to the reactant
C -0.016 0.727 0.838
O -0.197 1.613 0.042
C 1.328 0.546 1.430
N 2.387 0.440 1.888
C -1.061 -0.268 1.273
S 1.484 -1.556 -1.414
C 1.466 -0.157 -2.566
C -2.462 0.266 1.073
Cl -2.817 1.540 2.274
H 2.454 -1.111 -0.605
H -0.896 -1.154 0.649
H -0.882 -0.555 2.308
H 2.419 -0.052 -3.073
H 1.203 0.772 -2.066
H 0.698 -0.395 -3.299
H -3.198 -0.520 1.206
H -2.567 0.724 0.094

Bond lengths, start to saddle to product (Å; atoms in order): C1–S6 1.83, 2.15, 3.54; O2–H10 0.96, 1.39, 3.86; S6–H10 2.76, 1.55, 1.34